Calculated barriers (gas phase, electronic energies; relative to separate molecules; from a machine-learned potential)

From CC1(P)OSCS1
- CC(=P)SCSO: barrier 171 ± 2 kJ/mol
- C=C(P)SCSO: barrier 193 ± 2 kJ/mol
- CC(=P)OSCS: barrier 236 ± 2 kJ/mol
- C=C(P)OSCS: barrier 239 ± 2 kJ/mol
- CC(O)(P)SC=S: barrier 261 ± 2 kJ/mol
- C.P=C1OSCS1: barrier 404 ± 2 kJ/mol

From C=C/C=C(/N)NC
- C/C=C\C(N)=N\C: barrier 104 ± 2 kJ/mol
- CNC1(N)C=CC1: barrier 186 ± 2 kJ/mol
- C=C/C=C(/[NH-])[NH2+]C: barrier 211 ± 2 kJ/mol
- C=CCC(=N)NC: barrier 220 ± 2 kJ/mol
- CC/C=C\C(=N)N: barrier 274 ± 2 kJ/mol

From CC1=C=C(Cl)C(=O)C(N)N1
- CC(N)=C=C(Cl)C(=O)C=N: barrier 170 ± 9 kJ/mol
- CC1=C=C(Cl)C(=O)C([NH3+])[N-]1: barrier 189 ± 3 kJ/mol
- CC1=N[C@@H](N)[C@@]2(O)C(Cl)=C12: barrier 276 ± 3 kJ/mol
- CC1=CC(Cl)=C([O-])/[N+]1=C\N: barrier 330 ± 3 kJ/mol

From C=C(S)P(C)O.N[C@@H]1C(=O)[C@H]1N
- CP(O)[C@@](C)(S)OC1=C(N)[C@@H]1N: barrier 183 ± 4 kJ/mol

From C=C1CN=C1N.C[SiH2]C(F)Cl
- CC1=C(N)N([Si@@H](C)[C@@H](F)Cl)C1: barrier 151 ± 3 kJ/mol
- CC1=C(N)N([Si@@H](C)[C@H](F)Cl)C1: barrier 153 ± 3 kJ/mol
- C[Si@@H](CC1=C(N)NC1)[C@H](F)Cl: barrier 218 ± 3 kJ/mol
- C[Si@@H](CC1=C(N)NC1)[C@@H](F)Cl: barrier 224 ± 3 kJ/mol

From C#CCCBr.c1ccoc1
- BrCCC1=C[C@@H]2C=C[C@H]1O2: barrier 122 ± 3 kJ/mol
- BrCC=C=CC1C=COC1: barrier 181 ± 3 kJ/mol
- C#CC[C@@H](Br)[C@@H]1C=CCO1: barrier 272 ± 3 kJ/mol
- BrC[C@@H]1C=C1[C@@H]1C=COC1: barrier 312 ± 9 kJ/mol
- C=C(CCBr)c1ccco1: barrier 325 ± 3 kJ/mol
- C=C=CCBr.c1ccoc1: barrier 354 ± 3 kJ/mol